Easiest reactions found, calculated (gas phase, electronic energies; relative to separate molecules; ±4 kJ/mol)

{"reactant": "C=CC(N)SC.CON=C=C=O", "reactions_kj_mol": [{"product": "C=CC(NC(=O)/C=N/OC)SC", "reaction_energy": -266, "barrier": 108, "type": "addition"}, {"product": "COC[C@H](C(=O)C#N)[C@H](N)SC", "reaction_energy": -350, "barrier": 123}, {"product": "CO[C@H](CN=C=C=O)[C@@H](N)SC", "reaction_energy": -163, "barrier": 198}]}